Calculated reactions, lowest barriers found (gas phase, electronic energies; reactants and products apart; closed-shell steps only)

reactant: C[C@]12CC[C@H]1C2=S
product: CC1=CCCC1=S
barrier: 59.8 ± 0.5 kcal/mol
reaction energy: -45.6 ± 0.5 kcal/mol

reactant: C[C@]12CC[C@H]1C2=S
product: CC1=CC(=S)CC1
barrier: 63.9 ± 0.5 kcal/mol
reaction energy: -45.9 ± 0.5 kcal/mol

---

reactant: C/C=C1/C[C@H]2CC[C@@H]1C2
product: C=CC1=CCC(CC)C1
barrier: 80.6 ± 0.4 kcal/mol
reaction energy: +7.7 ± 0.4 kcal/mol

---

reactant: CC([SiH3])CS.CC1(O)ON1P
product: CC(=O)O.CC(CS)N([SiH3])P
barrier: 30.9 ± 0.8 kcal/mol
reaction energy: -76.8 ± 0.8 kcal/mol